Computed barriers and reaction energies (electronic energies, gas phase; products apart; closed-shell steps only; ±0.7 kcal/mol)

CC(N)C(=[O:1])[NH:2]C[C:3](O)=[O:4] → CC(N)C1=[N:2]C[C:3](O)([OH:4])[O:1]1 (rearrangement): broken N2-H5; formed O1-C3, O4-H5; barrier 51.6 kcal/mol; reaction energy +21.0 kcal/mol

O=C(O)CNC(=O)[CH:2]([NH2:1])[CH3:3] → O=C(O)CNC(=O)[CH:2]=[CH2:3].[NH3:1] (loss of ammonia): broken N1-C2, C3-H4; formed N1-H4; barrier 69.4 kcal/mol; reaction energy +19.4 kcal/mol

CC(N)C(=O)N[CH2:1][C:2](=O)[OH:3] → CC(N)C(=O)N[CH3:1].O=[C:2]=[O:3] (loss of carbon dioxide): broken C1-C2, O3-H4; formed C1-H4; barrier 83.4 kcal/mol; reaction energy -4.6 kcal/mol

C[CH:1](N)[C:2](=O)[NH:3]CC(=O)O → C[CH2:1]N.O=C(O)C[N:3]=[C:2]=O (fragmentation): broken C1-C2, N3-H4; formed C1-H4; barrier 91.0 kcal/mol; reaction energy +23.6 kcal/mol

CC(N)[C:1](=[O:2])[NH:3][CH2:4]C(=O)O → CC(N)[C:1][OH:2].O=C(O)[CH:4]=[NH:3] (fragmentation): broken C1-N3, C4-H5; formed O2-H5; barrier 100.8 kcal/mol; reaction energy +89.3 kcal/mol


COC(=O)C(N)[C:1](NCC[OH:3])=[O:2] → COC(=O)[C@H](N)[C@:1]1([OH:2])NCC[O:3]1 (rearrangement): broken O3-H4; formed C1-O3, O2-H4; barrier 46.5 kcal/mol; reaction energy +8.8 kcal/mol

COC(=O)C(N)C(=[O:1])[NH:2]CCO → COC(=O)C(N)/C([OH:1])=[N:2]\CCO ([1,3] hydrogen shift): broken N2-H3; formed O1-H3; barrier 56.1 kcal/mol; reaction energy +16.0 kcal/mol

CO[C:2](C(N)C(=O)[NH:1]CCO)=[O:3] → CO[C@@:2]1([OH:3])[C@H](N)C(=O)[N:1]1CCO (rearrangement): broken N1-H4; formed N1-C2, O3-H4; barrier 58.7 kcal/mol; reaction energy +23.2 kcal/mol

COC([CH:1](N)[C:2](=O)[NH:3]CCO)=[O:4] → CO/C(=[CH:1]/N)[OH:4].O=[C:2]=[N:3]CCO (fragmentation): broken C1-C2, N3-H5; formed O4-H5; barrier 60.4 kcal/mol; reaction energy +44.4 kcal/mol

NC(C(=O)NCCO)[C:1](=O)[O:2][CH3:3] → NC(C(=O)NCCO)[CH:1]=O.[O:2]=[CH2:3] (loss of formaldehyde): broken C1-O2, C3-H4; formed C1-H4; barrier 83.5 kcal/mol; reaction energy +33.0 kcal/mol

CO[C:2](=O)[CH:1](N)C(=O)NCC[OH:3] → CO[C:2](=O)[O:3]CCNC(=O)[CH2:1]N (rearrangement): broken C1-C2, O3-H4; formed C1-H4, C2-O3; barrier 101.2 kcal/mol; reaction energy -4.3 kcal/mol


C[C@@H]1CC(=O)[N:1]2O[C@@:2]12[CH3:3] → CC1CC(=O)[NH:1]O[C:2]1=[CH2:3] (rearrangement): broken N1-C2, C3-H4; formed N1-H4; barrier 63.1 kcal/mol; reaction energy -3.2 kcal/mol

C[C@@H:1]1CC(=O)N2[O:2][C@:3]21C → C[C:1]1=[C:3](C)N([OH:2])C(=O)C1 (rearrangement): broken C1-H4, O2-C3; formed O2-H4; barrier 64.0 kcal/mol; reaction energy -12.9 kcal/mol

C[C@@H]1CC(=O)N2[O:1][C@@:2]12[CH3:3] → CC1CC(=O)N([OH:1])[C:2]1=[CH2:3] (rearrangement): broken O1-C2, C3-H4; formed O1-H4; barrier 68.0 kcal/mol; reaction energy -13.9 kcal/mol

C[C@@H]1CC(=[O:1])[N:2]2O[C@@:3]12[CH3:4] → CC1CC([OH:1])=[N:2]O[C:3]1=[CH2:4] (rearrangement): broken N2-C3, C4-H5; formed O1-H5; barrier 76.6 kcal/mol; reaction energy +1.2 kcal/mol